Loss of ethylene: 12 computed examples (gas phase, electronic energies; products apart; closed-shell steps only; machine-learned potential, ±0.6 kcal/mol)

reaction energy in kcal/mol
FSC1(Cl)OCC[SiH2]1 | C=C.O=C([SiH2]Cl)SF | -10
C=C=CP(C)CC | C=C.C=C/C=P\C | +17
CCC(S)(CC)N=O | C=C.CC/C(S)=N\O | +10
CCC1(C)C=NNC1=S | C=C.Cc1c[nH][nH]c1=S | +30
CCC(C)C(=C=O)N([SiH3])CC | C=C.CCC(C)/C(C=O)=N/[SiH3] | +16
CCC(=C=C=C=N)SC | C=C.CSC#CC=C=N | +23
C=NC(C)(CC)OCC | C=C.CCO/C(C)=N\C | +19
CCCC(OC)=C(F)F | C=C.C=C(OC)C(F)F | +16
C=CCC#CC(CC)N=C | C=C.C=CCC=C=CN=C | +28
CCOC(CF)CC1=CN1 | C=C.OC(CF)CC1=CN1 | +17
CCSCC(Cl)CC | C=C.CCC(Cl)CS | +25
CCNC(F)ON | C=C.NOC(N)F | +19